Calculated reaction energies (electronic energies, gas phase; reactants and products apart; closed-shell steps only)

reaction, reaction energy (kcal/mol)
CC=C=C1CN(C)O1>>C=NC.CC=C=C=O,-26.4 ± 0.6
C=C1SCN(N)SC1N>>C=C(S/C=N\N)C(N)S,0.9 ± 0.6
C=C1SCN(N)SC1N>>C=C(SCN=[NH2+])C(N)[S-],50.4 ± 2.1
C=C1SCN(N)SC1N>>CC1(C=N)SCN(N)S1,-4.8 ± 0.6
C=C1SCN(N)SC1N>>C=C1SN(CN)SC1N,-10.8 ± 0.6
C=C1SCN(N)SC1N>>C[C@@]12NN(CS1)S[C@H]2N,-13.5 ± 0.7
C=C1SCN(N)SC1N>>C=CSCN(N)SC=N,17.0 ± 0.6
CC(O)(F)CC=O>>C=CO.CC(=O)F,15.6 ± 0.5
CC(O)(F)CC=O>>CC(=O)CC=O.F,12.6 ± 0.5
CC(O)(F)CC=O>>C/C(O)=C/C=O.F,7.0 ± 0.5
CC(O)(F)CC=O>>C=C(O)CC=O.F,22.6 ± 0.5
CC(O)(F)CC=O>>C[C@@]1(F)C[C@H](O)O1,11.7 ± 0.5
CC(O)(F)CC=O>>C[C@@]1(F)C[C@@H](O)O1,12.3 ± 0.5
CC(O)(F)CC=O>>CC(=O)F.CC=O,6.3 ± 0.5
CC(O)(F)CC=O>>C.O=CCC(=O)F,8.8 ± 0.5
CS[Si](C)(N)N(C)C>>CN(C)[Si](C)=N.CS,62.1 ± 0.6
CS[Si](C)(N)N(C)C>>C=[Si](N)N(C)C.CS,70.0 ± 0.6
CS[Si](C)(N)N(C)C>>C[NH2+][Si](C)([S-])N(C)C,12.2 ± 0.6
CS[Si](C)(N)N(C)C>>C.CS[Si](=N)N(C)C,43.5 ± 0.6
On1[nH]sc(Br)c(F)o1>>N=NO.O=C(F)C(=S)Br,-45.0 ± 0.7
CC(CF)CP.Cl/C=C\C1CN1>>C[C@@H](CF)CP[C@@H](CCl)[C@H]1CN1,-25.0 ± 0.8
BC1(C)CC1=C=C>>C=C1BC(C)C1=C,-24.8 ± 0.5
BC1(C)CC1=C=C>>BC(=C)CC#CC,-14.3 ± 0.5
BC1(C)CC1=C=C>>BC(=C)CC=C=C,-13.0 ± 0.5
C=CC(C)(C)CC(N)(S)CC>>C=CC(C)(C)CC([NH3+])([S-])CC,19.7 ± 0.8
C=CC(C)(C)CC(N)(S)CC>>C=CC(C)(C)CC(N)=S.CC,-1.1 ± 0.8
C=CC(C)(C)CC(N)(S)CC>>C=C.C=CC(C)(C)C[C-]([NH3+])S,74.3 ± 0.8